Loss of ketene: 10 computed examples (electronic energies, gas phase; closed-shell steps only; machine-learned potential)

(barrier; kJ/mol)
CC(C)(C)C=C=O | C=C(C)C.C=C=O | 351 ± 1
CC(=O)OC=C=O | C=C=O.O=CC=O | 306 ± 2
C[Si](C)(C)C=C=O | C=C=O.C=[Si](C)C | 324 ± 2
CC(=O)C=C=O | C#CO.C=C=O | 330 ± 1
CSC(=O)C(N)C(C)=O | C=C=O.CS/C(O)=C\N | 249 ± 3
CSC=C=O | C=C=O.C=S | 301 ± 1
C#C[C@@]1(CC=O)SCC[C@@H]1O | C=C=C1SCCC1O.C=C=O | 266 ± 3
CS(=O)C=C=O | C=C=O.C=S=O | 256 ± 9
C=C(O)OP(=[NH2+])=C[O-] | C=C=O.[NH2+]=P(O)=C[O-] | 205 ± 3
C=C(O)OC#CC(N)O | C=C=O.NC(O)C=C=O | 111 ± 3